Isomers by computed energy, kcal/mol (gas phase, electronic energies; best shapes found; from a machine-learned potential, ±0.6 kcal/mol)

| isomer | energy |
|---|---|
| CN/C(CF)=C(/C)C(C)=O | 0 |
| C/N=C(\CF)C(C)C(C)=O | 4 |
| C=C(O)C(C)/C(CF)=N/C | 14 |

---

| isomer | energy |
|---|---|
| C=N[C@H]1C[C@@H](C)O[C@]1(C)F | 0 |
| C=C1N(C)[C@H](C)O[C@@]1(C)F | 1 |
| C=N[C@H]1CCCO[C@]1(C)F | 2 |
| C=NC(=C)C(C)(F)OCC | 22 |
| C=N[C@]1(C)C[C@]1(F)OCC | 38 |
| [CH]NC(=C)C(C)(F)OCC | 60 |

---

| isomer | energy |
|---|---|
| CCCNC(F)=S | 0 |
| CC(CN)C(F)=S | 13 |
| C[C@H]1CN[C@]1(F)S | 21 |

---

| isomer | energy |
|---|---|
| CCC1(Cl)C=CCN1 | 0 |
| CCC1NCC=C1Cl | 7 |
| C[C@H]1[C@@H]2NCC[C@]12Cl | 15 |
| C/C=C/C(Cl)=C\CN | 16 |
| CC/C=N/C/C=C/Cl | 19 |
| C=NC(CC)C(=C)Cl | 20 |